Computed activation energies (gas phase, electronic energies; relative to separate molecules; closed-shell steps only)

CN1CSC1(C)C
1. CC(C)=[N+](C)C[S-]; barrier 26 ± 1 kcal/mol  (ring opening)
2. C=[N+](C)C(C)(C)[S-]; barrier 31 ± 1 kcal/mol  (ring opening)
3. CCN1SC1(C)C; barrier 81 ± 1 kcal/mol

---

CNC1(C)CO1.NC1(F)NCO1
1. CN[C@](C)(O)CN1CO[C@@]1(N)F; barrier 51 ± 1 kcal/mol

---

CC(=O)CN1OC1O
1. C=NC(O)OC(C)=O; barrier 33 ± 1 kcal/mol
2. CC(=O)CN(O)C=O; barrier 47 ± 1 kcal/mol
3. CC(=O)/C=N/C(O)O; barrier 47 ± 1 kcal/mol
4. CC(=O)C=N.O=CO; barrier 51 ± 1 kcal/mol  (loss of formic acid)
5. C/C(O)=C\N1OC1O; barrier 67 ± 1 kcal/mol  ([1,3] hydrogen shift)

---

O=C(F)C(=O)F.SC1=CON1Cl
1. O=C(F)[C@](O)(F)[C@H]1ON(Cl)C1=S; barrier 19 ± 1 kcal/mol  (addition)
2. O=C(F)[C@](F)(Cl)O[C@H]1ON=C1S; barrier 24 ± 1 kcal/mol
3. O=C(F)C(O)(F)SC1=CON1Cl; barrier 40 ± 1 kcal/mol  (addition)

---

O=C1C=C=CSS1
1. C#CC=S.O=C=S; barrier 34 ± 1 kcal/mol  (retro-[4+2] cycloaddition)
2. O=C1C=C(C=S)S1; barrier 39 ± 2 kcal/mol  ([1,3] shift of a group)
3. O=C=CC#CSS; barrier 67 ± 1 kcal/mol
4. OC1=C=C=CSS1; barrier 68 ± 1 kcal/mol  ([1,3] hydrogen shift)

---

CCC1CNPO1
1. C/C=C/CNPO; barrier 64 ± 1 kcal/mol
2. CCC(O)CN=P; barrier 71 ± 1 kcal/mol
3. CCC/C=[NH+]/P[O-]; barrier 71 ± 1 kcal/mol
4. OPNCC1CC1; barrier 81 ± 1 kcal/mol
5. CC[C-]1C[NH2+]PO1; barrier 83 ± 1 kcal/mol  (hydrogen shift)
6. C=NPOCCC; barrier 104 ± 1 kcal/mol

---

CCC1(CF)NC(O)=C(Cl)S1
1. CC/C(CF)=[NH+]\C(O)=C(/[S-])Cl; barrier 29 ± 1 kcal/mol  (ring opening)
2. CC/C(CF)=[NH+]/C(O)=C(\[S-])Cl; barrier 30 ± 1 kcal/mol  (ring opening)
3. C/C=C(\CF)SC(Cl)C(=N)O; barrier 73 ± 1 kcal/mol
4. C/C=C(\CF)NC(O)C(=S)Cl; barrier 74 ± 2 kcal/mol
5. CC/C(=C\F)NC(O)C(=S)Cl; barrier 74 ± 2 kcal/mol

---

COC#CC(N)S
1. COC#CC([NH3+])[S-]; barrier 31 ± 1 kcal/mol  ([1,3] hydrogen shift)
2. COC#CC=N.S; barrier 37 ± 1 kcal/mol  (loss of hydrogen sulfide)
3. COC1=[C-]C(S)[NH2+]1; barrier 45 ± 1 kcal/mol  (ring closure (ring of 4))